Isomers, calculated energies in kJ/mol (gas phase, no zero-point energy; best shapes found; ±3 kJ/mol)

isomer,energy
C=CN1C(=O)CSCC1=O,0
C/C=N\C1=CSCC(=O)O1,73
C=C/N=C1\CSCC(=O)O1,81
C=CNC(=O)CSC=C=O,100
C=C1/N=C/CSCC(=O)O1,104
C=C/N=C(\C=S)OC(=C)O,221

---

isomer,energy
C=C(CC)/C(C=O)=C/Cl,0
CCC1=C(C=O)C(Cl)C1,11
CC[C@@]12C[C@@H]1OC=C2Cl,34
CCC(=C=CCl)CC=O,59
C=C(CC)C1=COC1Cl,86
CCC1=C(C(O)Cl)C=C1,201
CCC1=C2[C@H](Cl)O[C@H]2C1,226

---

isomer,energy
C/C(=N/C(N)=O)SC=N,0
CC(N)(N=C=O)SC=N,24
C[C@]12NN[C@H](S1)C(=O)N2,59
CC1=NC(=O)C(NN)S1,67
Cc1nc(O)c(NN)s1,79
C/C(S)=N/C(=O)/C=N/N,114

---

isomer,energy
C#CCC(C)/N=C/O,0
C#CCC(C)/N=C\O,13
C=C=CC(O)/N=C/C,36